Computed reactions and their energies (electronic energies, gas phase; reactants and products apart; machine-learned potential)

**C=NCC(C)C(C)=N**
→ C=NCN/C(C)=C/C: energy change +10.2 ± 0.6 kcal/mol
→ CC1=C(C)NCNC1: energy change -9.1 ± 0.6 kcal/mol
→ C=CC(C)=N.C=NC: energy change +24.5 ± 0.6 kcal/mol
→ C[C@H]1C=NCN[C@@H]1C: energy change -11.0 ± 0.6 kcal/mol
→ C[C@H]1C=NC[C@]1(C)N: energy change -14.1 ± 0.6 kcal/mol
→ C=NC/C(C)=C(/C)N: energy change +4.9 ± 0.6 kcal/mol
→ C.C=NCC(C)C#N: energy change +4.0 ± 0.6 kcal/mol

* * *

**C=[N+](C)[O-].FC(F)(F)c1ccc(CCBr)cc1**
→ C=Cc1ccc(C(F)(F)F)cc1.CN(O)CBr: energy change +0.3 ± 1.2 kcal/mol